Isomers, calculated energies in eV (electronic energies, gas phase; best shapes found; ±0.02 eV)

| isomer | energy |
|---|---|
| NCCC(=O)C(N)=O | 0.00 |
| NC1(O)NCCC1=O | 0.42 |
| N=C(O)C(=O)CCN | 0.55 |
| N=C1OC1(O)CCN | 1.69 |
| NCCC1(O)NC1=O | 1.82 |

---

| isomer | energy |
|---|---|
| C=C(C=S)CO | 0.00 |
| OC/C=C\C=S | 0.15 |
| OCC1=CC1S | 1.57 |

---

| isomer | energy |
|---|---|
| N=NCC1NC(=O)O[SiH2]1 | 0.00 |
| O=C1N=NCC([SiH2]O)N1 | 0.32 |
| NC1C=NN=C(O)O[SiH2]1 | 0.58 |
| O[SiH2]C1CN=NC(O)=N1 | 0.61 |
| O[C@]12N=NC[C@H](N1)[SiH2]O2 | 0.78 |
| NC1CN=NC(=O)O[SiH2]1 | 0.79 |
| O=[SiH]C1CNN=C(O)N1 | 1.03 |

---

| isomer | energy |
|---|---|
| CC/N=C(/CN)SC | 0.00 |
| CCN/C(=C/N)SC | 0.15 |
| CCNC(C=N)SC | 0.25 |
| C[CH-]/[NH+]=C(\CN)SC | 1.40 |
| CC[N-]/C(=C/N)[SH+]C | 2.60 |

---

| isomer | energy |
|---|---|
| C#CC1([SiH3])CCC1=O | 0.00 |
| O=C1C=C=C([SiH3])CC1 | 0.01 |
| C#CC(=[SiH2])CCC=O | 0.78 |

---

| isomer | energy |
|---|---|
| C=C/C(=C(\C)F)N(CC)[SiH2]C | 0.00 |
| C/C=C1\N(CC)C[SiH2]C1(C)F | 0.60 |
| CCN(C[SiH3])C1=CCC1(C)F | 1.38 |
| C=C/C(=C(\C)F)N(CC)C[SiH3] | 1.44 |